[1,2] hydrogen shift: 12 computed examples (electronic energies, gas phase; closed-shell steps only; from a machine-learned potential)

(reaction energy; kcal/mol)
C=C1N=C(C[SiH3])C(PC)N1>>C=C1[N-]C(C[SiH3])C(PC)=[NH+]1  +38.4 ± 0.7
C=CCC#CN(C)CPS>>C=C/C=C\[C]N(C)CPS  +6.5 ± 0.7
C[Si@H]1O[C@@H]1CN>>C[Si-]1[OH+]C1CN  +32.0 ± 0.4
CC1=CC(N)CN=C1>>CC1=CC(N)C=[NH+][CH-]1  +18.7 ± 0.6
OC12NN=C(NCON1)N2>>OC12[N-]NC(=[NH+]1)NCON2  +26.7 ± 0.7
ClC1C=CO1>>ClC1=[O+][CH-]C1  +41.2 ± 0.3
CC1=C(CO)[SiH2]CO1>>CC1=[O+]C[SiH-]C1CO  +40.2 ± 0.6
C=NCC(=C)C=O>>C=[NH+][CH-]C(=C)C=O  +17.5 ± 0.5
NC#CN(O)CF>>N=C[C]N(O)CF  +5.3 ± 0.5
NC#COC(N)=S>>N=C[C]OC(N)=S  +17.3 ± 0.5
CC[C@H]1C=N[C@@H](Cl)C1>>CCC1C=[NH+][C-](Cl)C1  +37.5 ± 0.6
O=C1CN=CCN1>>O=C1CN[C]CN1  +32.6 ± 0.5